Easiest reactions found, calculated (electronic energies, gas phase; reactants and products apart; closed-shell steps only; from a machine-learned potential)

{
 "reactant": "CO/C(OS)=C(\\F)SOS",
 "reactions_kj_mol": [
  {
   "product": "COC(=O)C(F)=S.O=[SH]S",
   "barrier": 60,
   "reaction_energy": -169,
   "error": 3
  },
  {
   "product": "CO/C(=[O+]/[S-])C(F)SOS",
   "barrier": 100,
   "reaction_energy": 23,
   "error": 3,
   "type": "[1,4] hydrogen shift"
  }
 ]
}

* * *

{
 "reactant": "C/C(=C\\Br)NO.C=CC(F)C=S",
 "reactions_kj_mol": [
  {
   "product": "C=C[C@@H](F)[C@H](S)[C@@H](Br)/C(C)=N/O",
   "barrier": 19,
   "reaction_energy": -168,
   "error": 4,
   "type": "addition"
  },
  {
   "product": "C=C[C@@H](F)CS[C@H](Br)/C(C)=N/O",
   "barrier": 50,
   "reaction_energy": -159,
   "error": 4,
   "type": "addition"
  },
  {
   "product": "C=C[C@@H](F)CS[C@@H](Br)C(=C)NO",
   "barrier": 93,
   "reaction_energy": -97,
   "error": 4,
   "type": "addition"
  },
  {
   "product": "C/C(=N\\O)[C@@H](Br)CC[C@H](F)C=S",
   "barrier": 98,
   "reaction_energy": -179,
   "error": 4,
   "type": "addition"
  },
  {
   "product": "C=C/C(F)=C/SC(C)(CBr)NO",
   "barrier": 114,
   "reaction_energy": -122,
   "error": 4,
   "type": "addition"
  },
  {
   "product": "C=C(NO)[C@@H](Br)CC[C@H](F)C=S",
   "barrier": 143,
   "reaction_energy": -110,
   "error": 4,
   "type": "addition"
  }
 ]
}

* * *

{
 "reactant": "Cc1con(C)c1=O.OCCC(F)Cl",
 "reactions_kj_mol": [
  {
   "product": "CC1=CON(C)[C@@]1(O)OCC[C@@H](F)Cl",
   "barrier": 165,
   "reaction_energy": 41,
   "error": 4,
   "type": "addition"
  },
  {
   "product": "C/C(C=O)=C(\\O)N(C)OCCC(F)Cl",
   "barrier": 220,
   "reaction_energy": 45,
   "error": 4
  },
  {
   "product": "C[C@@H]1C(=O)N(C)O[C@H]1OCC[C@H](F)Cl",
   "barrier": 224,
   "reaction_energy": -40,
   "error": 4,
   "type": "addition"
  }
 ]
}

* * *

{
 "reactant": "C=C(F)C(C)F.CC(=S)n1ccnc1",
 "reactions_kj_mol": [
  {
   "product": "CC(=S)N1[C@@H]2C[C@](F)([C@@H](C)F)[C@H]1C=N2",
   "barrier": 93,
   "reaction_energy": -63,
   "error": 4,
   "type": "[4+2] cycloaddition"
  },
  {
   "product": "CC(=S)N1[C@@H]2C[C@@](F)([C@@H](C)F)[C@H]1C=N2",
   "barrier": 97,
   "reaction_energy": -53,
   "error": 4,
   "type": "[4+2] cycloaddition"
  },
  {
   "product": "C=C(S[C@@](C)(F)[C@@H](C)F)n1ccnc1",
   "barrier": 146,
   "reaction_energy": -59,
   "error": 4,
   "type": "addition"
  },
  {
   "product": "CC(=S)N1C=NCC1C/C(F)=C(/C)F",
   "barrier": 171,
   "reaction_energy": -51,
   "error": 4,
   "type": "addition"
  }
 ]
}

* * *

{
 "reactant": "C[SiH2]C/C=C(/N)F",
 "reactions_kj_mol": [
  {
   "product": "C[SiH](F)C/C=C/N",
   "barrier": 232,
   "reaction_energy": -210,
   "error": 2
  },
  {
   "product": "C[SiH2]CC=C=N.F",
   "barrier": 233,
   "reaction_energy": 87,
   "error": 2,
   "type": "loss of hydrogen fluoride"
  },
  {
   "product": "C[SiH2]CCC(=N)F",
   "barrier": 264,
   "reaction_energy": -38,
   "error": 2,
   "type": "[1,3] hydrogen shift"
  },
  {
   "product": "C[Si@@H]1C[C@@H]1[C@H](N)F",
   "barrier": 291,
   "reaction_energy": 32,
   "error": 2
  },
  {
   "product": "C=C([SiH2]C)C(N)F",
   "barrier": 295,
   "reaction_energy": -4,
   "error": 2
  }
 ]
}

* * *

{
 "reactant": "C/C=C(\\F)S.ONCSCCl",
 "reactions_kj_mol": [
  {
   "product": "CCC(F)=S.ONCSCCl",
   "barrier": 160,
   "reaction_energy": -46,
   "error": 3,
   "type": "hydrogen shift, carried by another molecule"
  },
  {
   "product": "C[C@@H](ONCSCCl)[C@@H](F)S",
   "barrier": 245,
   "reaction_energy": -69,
   "error": 3,
   "type": "addition"
  }
 ]
}

* * *

{
 "reactant": "CC(C)C(=O)NSN",
 "reactions_kj_mol": [
  {
   "product": "CC(C)C(=N)OSN",
   "barrier": 185,
   "reaction_energy": 65,
   "error": 2,
   "type": "[1,3] shift of a group"
  },
  {
   "product": "CC(C)/C(O)=N\\SN",
   "barrier": 191,
   "reaction_energy": 47,
   "error": 2,
   "type": "[1,3] hydrogen shift"
  },
  {
   "product": "CC(C)C12N=S1O2.N",
   "barrier": 198,
   "reaction_energy": 170,
   "error": 2,
   "type": "loss of ammonia"
  },
  {
   "product": "CC(C)C(N)=O.N=S",
   "barrier": 253,
   "reaction_energy": 141,
   "error": 9
  },
  {
   "product": "CCC.NSN=C=O",
   "barrier": 355,
   "reaction_energy": 87,
   "error": 2
  }
 ]
}

* * *

{
 "reactant": "C=CC(C)(CCCOC)N=O",
 "reactions_kj_mol": [
  {
   "product": "C=C/C(C)=N/O.C=CCOC",
   "barrier": 188,
   "reaction_energy": 21,
   "error": 3
  },
  {
   "product": "C.C=CC(C)(CCC=O)N=O",
   "barrier": 382,
   "reaction_energy": -6,
   "error": 9,
   "type": "loss of methane"
  },
  {
   "product": "COC[C@@H]1C[C@](C)(N=O)[C@H]1C",
   "barrier": 407,
   "reaction_energy": -11,
   "error": 3
  },
  {
   "product": "CO[C@H]1CC[C@](C)(N=O)CC1",
   "barrier": 426,
   "reaction_energy": -109,
   "error": 3
  }
 ]
}

* * *

{
 "reactant": "Cl[C@]12CC[C@](Cl)(C1)C2",
 "reactions_kj_mol": [
  {
   "product": "ClC[C@@]12CC[C@]1(Cl)C2",
   "barrier": 278,
   "reaction_energy": 89,
   "error": 9
  },
  {
   "product": "CC1(Cl)CC=C(Cl)C1",
   "barrier": 282,
   "reaction_energy": -38,
   "error": 9
  },
  {
   "product": "CC1(Cl)C=C(Cl)CC1",
   "barrier": 297,
   "reaction_energy": -44,
   "error": 9
  }
 ]
}

* * *

{
 "reactant": "C/N=C1\\COCC1O",
 "reactions_kj_mol": [
  {
   "product": "CN[C]COCC=O",
   "barrier": 215,
   "reaction_energy": 174,
   "error": 2
  },
  {
   "product": "C/N=C1/C=COC1.O",
   "barrier": 317,
   "reaction_energy": 20,
   "error": 2,
   "type": "loss of water"
  },
  {
   "product": "C=C(NC)C(O)C=O",
   "barrier": 329,
   "reaction_energy": -16,
   "error": 9
  },
  {
   "product": "CNC1=C(O)COC1",
   "barrier": 338,
   "reaction_energy": 21,
   "error": 2,
   "type": "[1,3] hydrogen shift"
  },
  {
   "product": "C=C(O)/C(CO)=N/C",
   "barrier": 339,
   "reaction_energy": 10,
   "error": 2
  },
  {
   "product": "C=NC1=CCOC1.O",
   "barrier": 402,
   "reaction_energy": 66,
   "error": 2,
   "type": "loss of water"
  }
 ]
}

* * *

{
 "reactant": "CC1(F)SCCCS1",
 "reactions_kj_mol": [
  {
   "product": "C=C1SCCCS1.F",
   "barrier": 206,
   "reaction_energy": 63,
   "error": 2,
   "type": "loss of hydrogen fluoride"
  },
  {
   "product": "C=C(F)SCCCS",
   "barrier": 295,
   "reaction_energy": 95,
   "error": 9
  },
  {
   "product": "C=CCSC(C)(F)S",
   "barrier": 332,
   "reaction_energy": 99,
   "error": 9
  },
  {
   "product": "CC(=S)SCCCF",
   "barrier": 334,
   "reaction_energy": 37,
   "error": 3
  }
 ]
}

* * *

{
 "reactant": "C/C=C(\\CC)[C@@H]1O[C@@H]1O",
 "reactions_kj_mol": [
  {
   "product": "CCC(=COC=O)CC",
   "barrier": 126,
   "reaction_energy": -99,
   "error": 2
  },
  {
   "product": "C/C=C(\\CC)C(O)C=O",
   "barrier": 177,
   "reaction_energy": -56,
   "error": 2
  },
  {
   "product": "CCC1=C[C@@H](O)O[C@H]1C",
   "barrier": 195,
   "reaction_energy": -97,
   "error": 8,
   "type": "[1,3] shift of a group"
  },
  {
   "product": "C/C=C(\\CC)C(=O)CO",
   "barrier": 213,
   "reaction_energy": -91,
   "error": 2
  },
  {
   "product": "CC/C(=C/C=O)C(C)O",
   "barrier": 217,
   "reaction_energy": -60,
   "error": 2
  },
  {
   "product": "CC[C@H]1[C@@H]2O[C@@H]2O[C@@H]1C",
   "barrier": 327,
   "reaction_energy": -30,
   "error": 2
  }
 ]
}